Easiest reactions found, calculated (gas phase, no zero-point energy; products apart)

**CCC(=N)/N=N\C(O)=S**
- CCC=N.N#N.O=C=S: activation energy 166 ± 3 kJ/mol, energy change -289 ± 3 kJ/mol

**N/N=C1\OC=NCC1N**
- N/N=C(\O)C1CN=CN1: activation energy 186 ± 3 kJ/mol, energy change -32 ± 3 kJ/mol
- N=CC1(NN)CN=CO1: activation energy 277 ± 3 kJ/mol, energy change +44 ± 3 kJ/mol
- N/N=C1\O[C@H]2NC[C@@H]1N2: activation energy 284 ± 3 kJ/mol, energy change +13 ± 3 kJ/mol
- N=N[C]C(N)CNC=O: activation energy 307 ± 3 kJ/mol, energy change +102 ± 3 kJ/mol
- N/N=C/C(N)/C=N\C=O: activation energy 337 ± 3 kJ/mol, energy change +54 ± 3 kJ/mol
- NN=C=C(N)CNC=O: activation energy 355 ± 3 kJ/mol, energy change +69 ± 3 kJ/mol
- N=CC/N=C\O/C=N\N: activation energy 447 ± 3 kJ/mol, energy change +99 ± 3 kJ/mol

**CCCC(Cl)(C=C=S)CC**
- CCCC(=C=C=S)CC.Cl: activation energy 167 ± 3 kJ/mol, energy change +95 ± 3 kJ/mol
- CC/C=C(\C=C=S)CC.Cl: activation energy 169 ± 3 kJ/mol, energy change +61 ± 3 kJ/mol
- CCC1(Cl)C=C(S)CCC1: activation energy 227 ± 3 kJ/mol, energy change -103 ± 3 kJ/mol
- C#CS.C/C=C(/Cl)CCC: activation energy 260 ± 3 kJ/mol, energy change +165 ± 3 kJ/mol
- CCCC(C)(C=C=S)CCl: activation energy 279 ± 3 kJ/mol, energy change +3 ± 3 kJ/mol

**CCC(C)/C(C(C)=S)=C(\C)N**
- CCC(C)/C(C(C)=N)=C(\C)S: activation energy 47 ± 3 kJ/mol, energy change +25 ± 3 kJ/mol
- C=CCC.CC(N)=C=C(C)S: activation energy 301 ± 3 kJ/mol, energy change +195 ± 3 kJ/mol

**[BH3-][OH+]CCC**
- BOCCC.[H][H]: activation energy 110 ± 1 kJ/mol, energy change -56 ± 1 kJ/mol
- BC(C)CO.[H][H]: activation energy 169 ± 2 kJ/mol, energy change +103 ± 2 kJ/mol
- C=CC.[BH3-][OH2+]: activation energy 258 ± 2 kJ/mol, energy change +71 ± 2 kJ/mol
- BO.CCC: activation energy 260 ± 2 kJ/mol, energy change -149 ± 1 kJ/mol
- [BH3-][OH+]C(C)C: activation energy 294 ± 1 kJ/mol, energy change -16 ± 1 kJ/mol

**C[C@H]1C=C([C@@H](C)O)O1**
- C/C=C/C(=O)C(C)O: activation energy 101 ± 1 kJ/mol, energy change -116 ± 1 kJ/mol
- C=CC1=CC(C)O1.O: activation energy 294 ± 1 kJ/mol, energy change +48 ± 1 kJ/mol
- C=CCC(=O)C(C)O: activation energy 329 ± 1 kJ/mol, energy change -96 ± 1 kJ/mol

**C=NC(C)/C(N)=N\CCO**
- C=NC(C)C(=N)NCCO: activation energy 212 ± 3 kJ/mol, energy change -1 ± 3 kJ/mol
- C=N[C@H](C)[C@H](N)N=C.C=O: activation energy 267 ± 3 kJ/mol, energy change +140 ± 3 kJ/mol
- C/C=N/C.N=C=NCCO: activation energy 296 ± 3 kJ/mol, energy change +90 ± 3 kJ/mol
- C=CO.C=NC(C)C(=N)N: activation energy 301 ± 3 kJ/mol, energy change +64 ± 3 kJ/mol
- C=NC(C)/C(N)=N\C.C=O: activation energy 420 ± 3 kJ/mol, energy change +97 ± 3 kJ/mol

**CN1CC12CN2**
- [CH2-]/[NH+]=C1\CN1C: activation energy 208 ± 2 kJ/mol, energy change +119 ± 2 kJ/mol
- CN1CC1C=N: activation energy 246 ± 2 kJ/mol, energy change -104 ± 2 kJ/mol
- CNCC1=NC1: activation energy 248 ± 2 kJ/mol, energy change -59 ± 2 kJ/mol
- CNCC1=CN1: activation energy 319 ± 2 kJ/mol, energy change +82 ± 2 kJ/mol
- CN(C)C1=NC1: activation energy 353 ± 2 kJ/mol, energy change -80 ± 2 kJ/mol
- CN1C=C1CN: activation energy 365 ± 2 kJ/mol, energy change +75 ± 2 kJ/mol